Computed reactions and their energies (gas phase, no zero-point energy; reactants and products apart)

**CC(Br)CP.CPC(C)=S**
→ CP[C@@H](C)SPC[C@H](C)Br: energy change -30.0 ± 0.7 kcal/mol
**NC1(C=S)CC1.O=C=C=C=CCl**
→ NC1([C@@H]2S[C@@H](Cl)C#CC2=O)CC1: energy change -16.3 ± 0.9 kcal/mol
→ NC1(C=S)CC(=O)C(=C=CCl)C1: energy change -58.5 ± 0.8 kcal/mol
**CC(=S)[C@@]12S[C@@H]1C=C2C**
→ CC(=S)C1=C(C)[C@H]2S[C@@H]12: energy change -3.8 ± 0.6 kcal/mol
→ CC(=S)c1sccc1C: energy change -55.5 ± 0.7 kcal/mol
→ C=C1C=CC1(S)C(C)=S: energy change -2.5 ± 0.6 kcal/mol
→ CC(=S)C1=C(C)C=C1S: energy change 10.8 ± 0.6 kcal/mol
**BN(C)C1=CCO1**
→ BN(C)C(=O)C=C: energy change -33.5 ± 0.5 kcal/mol
**C=C=CC(=O)CC(C)O**
→ C=C=CC(=C)O.CC=O: energy change 27.2 ± 0.4 kcal/mol
→ C#C/C=C(\O)CC(C)O: energy change 8.2 ± 0.4 kcal/mol
→ C=C1CC(=O)CC(C)O1: energy change -21.6 ± 0.4 kcal/mol
→ C=C=C[C@@]1(O)C[C@H](C)O1: energy change 18.0 ± 0.4 kcal/mol
→ C=C[C@@H]1O[C@@H](C)CC1=O: energy change -15.6 ± 0.4 kcal/mol
→ C=C[C@@H]1O[C@H](C)CC1=O: energy change -15.4 ± 0.4 kcal/mol
→ C=C=C/C(O)=C/C(C)O: energy change 10.9 ± 0.4 kcal/mol
→ C.C=C=CC(=O)CC=O: energy change 16.4 ± 0.4 kcal/mol
**OC(O)/C(Br)=C/Br**
→ O.O=C/C(Br)=C/Br: energy change 8.5 ± 0.5 kcal/mol
→ Br/C=C\Br.O=CO: energy change 1.4 ± 0.5 kcal/mol
→ O[C@@H]1O[C@]1(Br)CBr: energy change 10.2 ± 0.5 kcal/mol
→ O[C@@H]1O[C@@]1(Br)CBr: energy change 7.8 ± 0.5 kcal/mol
→ O[C@@H]1[C@H](Br)[C@]1(O)Br: energy change 16.7 ± 0.5 kcal/mol
→ Br.OC1O/C1=C\Br: energy change 38.6 ± 0.5 kcal/mol
→ OC(O)C=C(Br)Br: energy change 3.3 ± 0.5 kcal/mol